Loss of methanol: 6 computed examples (electronic energies, gas phase; products apart; closed-shell steps only; ±0.7 kcal/mol)

barrier, reaction energy in kcal/mol
CN[C@H]1SN=CN[C@@H]1OC | CNC1C=NC=NS1.CO | 53 | 19
C=C=C(OC)POCO | C=C=C=POCO.CO | 62 | 16
COC(C)(C)C(Cl)C=C(C)C | CC(C)=CC(Cl)=C(C)C.CO | 68 | 14
COC1(C)CNC(C)(C)CO1 | CC1=CNC(C)(C)CO1.CO | 68 | 16
CN=C=NCC(C)(O)OC | C=C(O)CN=C=NC.CO | 73 | 25
CO[C@H](CO)[C@@H](N)OCCl | CO.N/C(=C\CO)OCCl | 80 | 16